Computed barriers and reaction energies (gas phase, no zero-point energy; products apart; closed-shell steps only)

CC(=[CH2:1])[CH:2](C[SiH3])[CH2:3][CH3:4]>>CC([CH3:1])=[CH:2]C[SiH3].[CH2:3]=[CH2:4]
broken C2-C3, C4-H5; formed C1-H5
barrier 62 ± 1 kcal/mol; ΔE +24 ± 1 kcal/mol

CCC(C[SiH3:3])[C:2](C)=[CH2:1]>>CCC1C[SiH2:3][C:2]1(C)[CH3:1]
broken Si3-H4; formed C1-H4, C2-Si3
barrier 62 ± 2 kcal/mol; ΔE -5 ± 1 kcal/mol

CC[CH:2](C(C)=[CH2:1])[CH2:3][SiH3:4]>>CC[CH:2]=C(C)[CH3:1].[CH2:3]=[SiH2:4]
broken C2-C3, Si4-H5; formed C1-H5
barrier 62 ± 1 kcal/mol; ΔE +41 ± 1 kcal/mol

CCC([C:2](C)=[CH2:1])[CH2:3][SiH3]>>CC[C@H]1[C:2](C)([CH3:1])[C@H:3]1[SiH3]
broken C3-H4; formed C1-H4, C2-C3
barrier 80 ± 2 kcal/mol; ΔE +4 ± 1 kcal/mol

C=C(C)C(C[CH3:1])C[SiH3:2]>>C=C(C)C1C[CH2:1][SiH2:2]C1.[H:3][H:4]
broken C1-H3, Si2-H4; formed C1-Si2, H3-H4
barrier 83 ± 1 kcal/mol; ΔE +13 ± 1 kcal/mol

---

C=CC(=[CH2:1])[S:2][SiH3:3]>>C=CC([CH2:1][SiH3:3])=[S:2]
broken S2-Si3; formed C1-Si3
barrier 38 ± 1 kcal/mol; ΔE +9 ± 1 kcal/mol

C=CC(S[SiH3:2])=[CH2:1]>>C=C[C-]([S+]=[SiH2:2])[CH3:1]
broken Si2-H3; formed C1-H3
barrier 41 ± 1 kcal/mol; ΔE +30 ± 2 kcal/mol

[SiH3]SC(C=[CH2:1])=[CH2:2]>>[SiH3]SC1=C[CH2:1][CH2:2]1
formed C1-C2
barrier 43 ± 1 kcal/mol; ΔE +8 ± 1 kcal/mol

C=C(S[SiH3:3])[CH:2]=[CH2:1]>>C=C1S[SiH2:3][CH:2]1[CH3:1]
broken Si3-H4; formed C1-H4, C2-Si3
barrier 48 ± 2 kcal/mol; ΔE -13 ± 1 kcal/mol

C=[C:2](C=[CH2:1])[S:3][SiH3:4]>>C=[C:2]=C[CH3:1].[S:3]=[SiH2:4]
broken C2-S3, Si4-H5; formed C1-H5
barrier 49 ± 1 kcal/mol; ΔE +30 ± 1 kcal/mol